Isomers by computed energy, kJ/mol (gas phase, no zero-point energy; best shapes found)

CC1CC=C/C(=C/N)[SiH2]1  0
C[C@H]1CC[C@H](C=C=N)[SiH2]1  74 ± 3
C[C@H]1CC[C@H](C#CN)[SiH2]1  115 ± 3
C=CC(C)[SiH2]C=C=CN  161 ± 3
CC([SiH3])CCC=C=C=N  216 ± 3

O=C(CCCl)NC=S  0
NC(=O)C(C=S)CCl  25 ± 2
O=C1N[C@H](S)[C@H]1CCl  51 ± 2
OC1=N[C@H](S)[C@H]1CCl  119 ± 2
O=CN1[C@H](S)[C@H]1CCl  150 ± 2

CC1=CCCC/C1=C\N  0
CC1=C(C=N)CCC1C  7 ± 3
C=C1/C(=C/N)CCC1C  27 ± 3
CC1=C(CN)CC=CC1  36 ± 3
C[C@]12C[C@H]1CC/C2=C\N  58 ± 3
C[C@]12C[C@H]1CC[C@@H]2C=N  61 ± 3

C/C=C/NC(=O)/C=C\N  0
C[C@H]1NC[C@@H]2C(=O)N[C@H]12  15 ± 3
C[C@@H]1NC[C@@H]2C(=O)N[C@H]12  16 ± 3
C=CC(CCN)N=C=O  56 ± 3
C=C[C@H]1NC(=O)[C@H]1CN  78 ± 3
NC/C=C1/NC=CCO1  131 ± 3
C=C[C@H]1N=C(O)[C@H]1CN  147 ± 3

C=CC[C@H]1NC(=O)[C@@H]1N(C)C  0
C=CC[C@H]1N=C(O)[C@@H]1N(C)C  66 ± 3
C=CC[C@@H]1[C@@H](N(C)C)N1C=O  80 ± 3

N#Cc1ccc([C@H]2NC(=O)[C@H]2CCl)cc1  0
N#CC1=C[C@@H]2C(=CC1)[C@H]1NC(=O)[C@H]1[C@@H]2Cl  63 ± 4
N#Cc1ccc([C@H]2N=C(O)[C@H]2CCl)cc1  64 ± 4
N#Cc1ccc(C(N)C(=C=O)CCl)cc1  70 ± 4
N#Cc1ccc([C@@H]2[C@H](CCl)N2C=O)cc1  101 ± 4

BCC(C)C=C  0
B[C@@H]1[C@H](C)[C@@H]1C  6 ± 2
BC[C@H]1C[C@H]1C  30 ± 2

CC(N=C=O)c1ccc(C#N)cc1  0
N#Cc1ccc(C2CC(=O)N2)cc1  32 ± 4
N#Cc1ccc(C2CC(O)=N2)cc1  94 ± 4
N#Cc1ccc(C(N)C=C=O)cc1  104 ± 4
C=C([O-])/[NH+]=C/c1ccc(C#N)cc1  165 ± 4

C/C=C/C(C)C(N)=O  0
C/C=C/C(C)C(=N)O  49 ± 2
C=CC(N)(O)/C=C/C  123 ± 2
C=C[C@H]1[C@@H](C)[C@@]1(N)O  152 ± 2

C[Si](C)(C)[C@H]1NC(=O)[C@H]1C(F)(F)F  0
C[Si](C)(C)[C@H]1N=C(O)[C@H]1C(F)(F)F  59 ± 4
C[Si](C)(C)C(N)C(=C=O)C(F)(F)F  60 ± 4
C[Si]1(C)C[C@]2(O)N[C@H]1[C@@H]2C(F)(F)F  75 ± 4
C[Si](C)(C)[C@@H]1[C@H](C(F)(F)F)N1C=O  85 ± 4
C[Si](C)(C)C1NC(O)=C1C(F)(F)F  99 ± 4